[1,4] hydrogen shift, calculated (electronic energies, gas phase; closed-shell steps only; machine-learned potential)

reaction energy in kJ/mol
O=CC(Cl)C[O-] | O=[C-]C(Cl)CO | +77 ± 2
CCOC(N)SS | CCOC([NH3+])S[S-] | +76 ± 2
[O-]C[C@H](Cl)[C@@H]1CO1 | OCC(Cl)[C-]1CO1 | +89 ± 2
CC/C(C#CN)=N/N | CC/C(=C\[C]N)N=N | +94 ± 2
Cn1[c-][n+](C)cc1C(=O)O | C[N+]1=C=[N+](C)C(=C([O-])[O-])C1 | +154 ± 3
C/C(=C\S)C(C)(N)OO | C[C@H](C=[SH+])[C@](C)(N)O[O-] | +197 ± 9